[2+2] cycloaddition, calculated (electronic energies, gas phase; relative to separate molecules; closed-shell steps only; machine-learned potential)

barrier, reaction energy in kcal/mol
C=C1CN=C1F.FCOC1=CN1 → FCO[C@@]12C[C@]3(CN=C3F)[C@@H]1N2: 25.9 ± 2.2, -65.4 ± 0.8
C#[N+][O-].C=C[SiH2]Cl → [CH]N1CC([SiH2]Cl)O1: 56.0 ± 2.1, 21.5 ± 0.5
C#C[SiH2]Cl.O=CO → OC1OC=C1[SiH2]Cl: 51.8 ± 0.5, 2.4 ± 0.5
C#CC[SiH2]Cl.C=P → Cl[SiH2]CC1=CCP1: 50.5 ± 0.5, -43.0 ± 0.5
BO.C=C(C)[SiH2]Cl → CC1([SiH2]Cl)C[BH2-][OH+]1: 31.5 ± 0.5, 21.1 ± 0.5
CC1=C(C)S1.S=CN1CS1 → C[C-]1[S+]2SC(N3CS3)C12C: 6.6 ± 0.7, -17.7 ± 0.7
C#C[SiH2]Cl.C=P(C)(C)C → CP1(C)(C)C=C([SiH2]Cl)C1: 19.6 ± 0.6, -21.1 ± 0.6
C=C(C)[SiH2]Cl.C=COC → CO[C@H]1C[C@@](C)([SiH2]Cl)C1: 78.1 ± 0.7, -17.7 ± 0.6
CN=C=CON.O=C=C(F)NO → C/N=C1\C(=O)[C@@](F)(NO)[C@H]1ON: 5.1 ± 0.8, -53.5 ± 0.8